Computed barriers and reaction energies (electronic energies, gas phase; products apart, ions in contact; closed-shell steps only; from a machine-learned potential)

CNC(O)C(=[C:1]=CF)[O:2][NH2:3] → CNC(O)C(/[C:1](=C\F)[NH2:3])=[O:2] ([1,3] shift of a group): broken O2-N3; formed C1-N3; barrier 151 ± 9 kJ/mol   energy change -287 ± 3 kJ/mol

C[NH:1][CH:2](C(=C=CF)ON)[OH:3] → C[NH2:1].NOC(=C=CF)[CH:2]=[O:3] (loss of methylamine): broken N1-C2, O3-H4; formed N1-H4; barrier 160 ± 3 kJ/mol   energy change 57 ± 3 kJ/mol

CNC(O)[C:1](=C=[CH:2]F)[O:3][NH2:4] → CNC(O)[C:1]#C[CH2:2]F.[O:3]=[NH:4] (fragmentation): broken C1-O3, N4-H5; formed C2-H5; barrier 217 ± 3 kJ/mol   energy change 114 ± 3 kJ/mol

C[NH:1][CH:2](C(=C=CF)ON)[OH:3] → C/[N:1]=[CH:2]\C(=C=CF)ON.[OH2:3] (loss of water): broken N1-H4, C2-O3; formed O3-H4; barrier 227 ± 3 kJ/mol   energy change 50 ± 3 kJ/mol

C=C(C)O[N:1](Cl)[N:2](N)CC → C=C(C)O[N-:1]Cl.CC[N:2]=[NH2+] (dissociation): broken N1-N2; barrier 168 ± 9 kJ/mol   energy change 141 ± 3 kJ/mol

C=C(C)O[N:1](N(N)[CH2:3][CH3:4])[Cl:2] → C=C(C)O[N:1]([N+](N)=[CH2:3])[CH3:4].[Cl-:2] (loss of chloride): broken N1-Cl2, C3-C4; formed N1-C4; barrier 368 ± 3 kJ/mol   energy change 11 ± 3 kJ/mol

C/C(F)=C(\C[NH:2]N)N=[CH2:1] → C/C(F)=C(\C[N:2]=[NH2+])[N-][CH3:1] ([1,5] hydrogen shift): broken N2-H3; formed C1-H3; barrier 207 ± 9 kJ/mol   energy change 142 ± 9 kJ/mol

C/C(F)=C(\C[NH:3]N)[N:2]=[CH2:1] → C/C(F)=C1\C[N:3](N)[CH2:1][NH:2]1 (rearrangement): broken N3-H4; formed C1-N3, N2-H4; barrier 208 ± 3 kJ/mol   energy change -60 ± 3 kJ/mol

C=N/C(=C(/C)F)[CH2:1][NH:2][NH2:3] → C=N/C(=C(/C)F)[CH:1]=[NH:2].[NH3:3] (loss of ammonia): broken C1-H4, N2-N3; formed N3-H4; barrier 258 ± 3 kJ/mol   energy change -65 ± 3 kJ/mol

C=N/C(CNN)=[C:1](/[CH3:2])[F:3] → C=NC(CNN)=[C:1]=[CH2:2].[FH:3] (loss of hydrogen fluoride): broken C1-F3, C2-H4; formed F3-H4; barrier 305 ± 3 kJ/mol   energy change 115 ± 3 kJ/mol

Br/C(=C/[CH2:2][OH:3])[CH3:1] → BrC(C=[CH2:2])=[CH2:1].[OH2:3] (loss of water): broken C1-H4, C2-O3; formed O3-H4; barrier 266 ± 2 kJ/mol   energy change 40 ± 2 kJ/mol

O[CH2:2]/C=C(/Br)[CH3:1] → O/[CH:2]=C/C(Br)=[CH2:1].[H:3][H:4] (loss of hydrogen): broken C1-H3, C2-H4; formed H3-H4; barrier 272 ± 2 kJ/mol   energy change 124 ± 2 kJ/mol

C/[C:1]([Br:2])=[CH:3]\CO → C[C:1]#[C:3]CO.[BrH:2] (loss of hydrogen bromide): broken C1-Br2, C3-H4; formed Br2-H4; barrier 276 ± 2 kJ/mol   energy change 128 ± 2 kJ/mol

OC/C=[C:2](\[CH3:1])[Br:3] → OCC=[C:2]=[CH2:1].[BrH:3] (loss of hydrogen bromide): broken C1-H4, C2-Br3; formed Br3-H4; barrier 278 ± 2 kJ/mol   energy change 134 ± 2 kJ/mol

C/[C:1](Br)=C\[CH2:2][OH:3] → C[C:1](Br)(C=[CH2:2])[OH:3] ([1,3] shift of a group): broken C2-O3; formed C1-O3; barrier 302 ± 2 kJ/mol   energy change -26 ± 2 kJ/mol

C/[C:1](Br)=[CH:2]\C[OH:3] → C[C@@H:1](Br)[C@H:2]1C[O:3]1 (rearrangement): broken O3-H4; formed C1-H4, C2-O3; barrier 315 ± 2 kJ/mol   energy change 38 ± 2 kJ/mol